Calculated reaction energies (gas phase, electronic energies; relative to separate molecules; products apart, ions in contact; closed-shell steps only)

product, reaction energy (kcal/mol)

Start: N[C@@]1([C@H](Cl)C(=O)O)C[C@@H]1[SiH3]
N[C@@]1([C@H](Cl)C=O)C[C@@H]1[SiH2]O	-23 ± 1
N[C@@]1(C(Cl)=C(O)O)C[C@@H]1[SiH3]	+18 ± 1  ([1,3] hydrogen shift)
NC1=CC1[SiH3].OC(O)=CCl	+73 ± 1
N=C(CC[SiH3])C(Cl)C(=O)O	-9 ± 1
C[C@H]([SiH3])C(=N)[C@H](Cl)C(=O)O	-10 ± 1

---

Start: N#CC1C(=N)N1CCl
N#C/C=[N+](\[C-]=N)CCl	+28 ± 2  (ring opening)
N#C/C=N\CCl.[C-]#[NH+]	+6 ± 1  (retro-[2+1] cycloaddition)
N=C=CC(=N)/N=C\Cl	-13 ± 1
N=C=CC(=N)/N=C/Cl	-12 ± 1

---

Start: CNC(=O)C1=CCS1
C=CC(=S)C(=O)NC	-4 ± 1  (ring opening)
C=[NH+]/C([O-])=C1\CCS1	+36 ± 2  ([1,5] hydrogen shift)
C/N=C(\[O-])C1=[S+]CC1	+42 ± 1  ([1,4] hydrogen shift)

---

Start: C=NCCCCN
C1CCNCNC1	-8 ± 1
C=CCN.C=NC	+25 ± 1
C=CCCN.C=N	+21 ± 1

---

Start: C=C(CN)N(CC)OS
CC/[N+]([O-])=C(\CN)CS	-25 ± 1  ([1,4] shift of a group)
CC/[N+](O[S-])=C(/C)CN	+11 ± 1  ([1,5] hydrogen shift)
C=C(CN)[N-]CC.O=[SH+]	+10 ± 1  (dissociation)
C/C(CN)=N\OS.C=C	+9 ± 1  (loss of ethylene)
CCN(OS)C1(C)CN1	+9 ± 1
C=C.C=C(CN)NOS	+24 ± 1  (loss of ethylene)

---

Start: C/N=C\C1=C(N)NN1
C/N=C\C(=N)C(=N)N	-44 ± 1  (ring opening)
CN/C=C1/NNC1=N	-8 ± 1  ([1,5] hydrogen shift)
C/N=C\[C-]1[NH+]=NC1N	+16 ± 1  ([1,2] hydrogen shift)
C/N=C\C1[N-]NC1=[NH2+]	+24 ± 1  ([1,2] hydrogen shift)
C[N-]/C=C1\N[NH2+]C1=N	+29 ± 1  ([1,3] hydrogen shift)

---

Start: NCC[C]O
C=C.N.[C-]#[O+]	-34 ± 1
N[C@@H]1C[C@@H]1O	-34 ± 1

---

Start: CC[C@@H](C)[C@@H](C)[C@H](C)Cl
C/C=C(\C)C(C)CC.Cl	+17 ± 1  (loss of hydrogen chloride)
C=C[C@H](C)[C@H](C)CC.Cl	+20 ± 1  (loss of hydrogen chloride)

---

Start: CC#CP(N)CN(C)OC
C=C=C=PCN(C)OC.N	+35 ± 1  (loss of ammonia)
CC#CP(N)/C=N/C.CO	-19 ± 1  (loss of methanol)
C=NCP(N)C#CC.CO	-17 ± 1  (loss of methanol)
CC#CP(N)/C=N\C.CO	-15 ± 1  (loss of methanol)
CON(C)CC(C)=C=PN	0 ± 1  ([1,3] shift of a group)
C#CC.CON(C)CP=N	+35 ± 1

---

Start: O=[N+]([O-])C[C]O
C=[N+]([O-])O.[C-]#[O+]	-37 ± 1  (loss of carbon monoxide)

---

Start: CB(O)NC(=O)NC(O)O
CB(O)NC(=N)O.O=CO	+16 ± 1  (loss of formic acid)
CB(O)NC(=O)NC=O.O	+10 ± 1  (loss of water)
CB(O)/N=C(/O)NC(O)O	+24 ± 1  ([1,3] hydrogen shift)
CB(O)NC(=O)/N=C/O.O	+12 ± 1  (loss of water)
CB(O)/N=C(\[O-])[NH2+]C(O)O	+37 ± 1  ([1,3] hydrogen shift)
CB(O)[NH2+]/C([O-])=N/C(O)O	+40 ± 1  ([1,3] hydrogen shift)

---

Start: C#[N+][O-].FC(F)C1C=CCC1
FC(F)[C@@H]1CC[C@H]2C=NO[C@H]21	-46 ± 1  ([3+2] cycloaddition)